Loss of methanol, calculated (electronic energies, gas phase; products apart; closed-shell steps only; from a machine-learned potential, ±0.03 eV)

(barrier, reaction energy; eV)
CS[C@@](P)(CO)[C@H]1CSCO1 → CO.CSC(=P)C1CSCO1: 3.97, 1.08
C=CC(CCl)OC → C=C/C=C\Cl.CO: 3.04, 0.58
CO/C(C)=C(/S)C(C)C → C=C=C(S)C(C)C.CO: 3.38, 1.34
COC(N)(O)/C=C/O → CO.N=C(O)/C=C/O: 2.10, 0.28
CNC(O)=C=C(F)OC → CNC(=O)C#CF.CO: 1.26, 0.86
C=CC(CCl)OC → C=C=CCCl.CO: 3.39, 1.22